Calculated reactions, lowest barriers found (electronic energies, gas phase; reactants and products apart; closed-shell steps only; from a machine-learned potential)

reactant: C=CC1(P)CCOC1=C
product: C=C[C@]12CCO[C@@]1(C)P2
barrier: 49.4 ± 0.6 kcal/mol
reaction energy: -2.4 ± 0.6 kcal/mol

reactant: C=CC1(P)CCOC1=C
product: C=C1OCC[C@]12P[C@H]2C
barrier: 54.1 ± 0.6 kcal/mol
reaction energy: -6.9 ± 0.6 kcal/mol

reactant: C=CC1(P)CCOC1=C
product: C#C.CC1=C(P)CCO1
barrier: 67.2 ± 0.6 kcal/mol
reaction energy: +35.4 ± 0.6 kcal/mol

* * *

reactant: CC(N)/C(F)=C/C#N
product: C[C@H]1N[C@]1(F)CC#N
barrier: 70.5 ± 0.6 kcal/mol
reaction energy: +9.9 ± 0.6 kcal/mol

reactant: CC(N)/C(F)=C/C#N
product: C=C/C(F)=C/C#N.N
barrier: 76.7 ± 0.6 kcal/mol
reaction energy: +14.4 ± 0.6 kcal/mol

reactant: CC(N)/C(F)=C/C#N
product: C[C@H]1N[C@@]1(F)C=C=N
barrier: 96.1 ± 0.6 kcal/mol
reaction energy: +34.9 ± 0.6 kcal/mol

reactant: CC(N)/C(F)=C/C#N
product: C[C@H]1N[C@]1(F)C=C=N
barrier: 96.2 ± 0.6 kcal/mol
reaction energy: +34.5 ± 0.6 kcal/mol

reactant: CC(N)/C(F)=C/C#N
product: N=C=C[C@]1(F)C[C@H]1N
barrier: 96.9 ± 0.6 kcal/mol
reaction energy: +37.3 ± 0.6 kcal/mol

reactant: CC(N)/C(F)=C/C#N
product: CC(N)C(F)=C=C=N
barrier: 105.5 ± 0.6 kcal/mol
reaction energy: +37.0 ± 0.6 kcal/mol

* * *

reactant: CC1C=C(Cl)C1.S=C1CC2=C1C2
product: C[C@H]1C=C(Cl)[C@@H]1[C@@]12CC(=S)[C@@H]1C2
barrier: -0.6 ± 0.9 kcal/mol
reaction energy: -94.0 ± 0.9 kcal/mol

reactant: CC1C=C(Cl)C1.S=C1CC2=C1C2
product: C[C@H]1C=C(Cl)[C@@H]1[C@]12C[C@H]1CC2=S
barrier: 0.7 ± 0.9 kcal/mol
reaction energy: -94.9 ± 0.9 kcal/mol

reactant: CC1C=C(Cl)C1.S=C1CC2=C1C2
product: C[C@H]1C[C@@H](Cl)[C@@H]1SC1=CC2=C1C2
barrier: 36.1 ± 2.2 kcal/mol
reaction energy: -9.4 ± 0.8 kcal/mol

reactant: CC1C=C(Cl)C1.S=C1CC2=C1C2
product: C[C@@H]1C[C@@](Cl)(SC2=CC3=C2C3)C1
barrier: 38.9 ± 0.9 kcal/mol
reaction energy: -8.2 ± 0.8 kcal/mol

* * *

reactant: C#CC([SiH3])(N=C)/C(C)=C(\C)S
product: C#N.C=C=C([SiH3])/C(C)=C(\C)S
barrier: 37.5 ± 0.8 kcal/mol
reaction energy: -8.6 ± 0.8 kcal/mol

reactant: C#CC([SiH3])(N=C)/C(C)=C(\C)S
product: C#C/C([SiH3])=C(/C)C(C)S.C#N
barrier: 41.7 ± 0.8 kcal/mol
reaction energy: -6.7 ± 0.8 kcal/mol

reactant: C#CC([SiH3])(N=C)/C(C)=C(\C)S
product: C=N[C@]1([SiH3])C(=C)[C@@]1(C)C(=C)S
barrier: 53.8 ± 0.8 kcal/mol
reaction energy: +0.9 ± 0.8 kcal/mol

reactant: C#CC([SiH3])(N=C)/C(C)=C(\C)S
product: C#C[C@]1([SiH3])N(C)[C@]1(C)C(C)=S
barrier: 55.2 ± 0.8 kcal/mol
reaction energy: +7.4 ± 0.8 kcal/mol

reactant: C#CC([SiH3])(N=C)/C(C)=C(\C)S
product: C#C[C@]1([SiH3])NC[C@](C)(S)C1=C
barrier: 67.7 ± 2.1 kcal/mol
reaction energy: -15.6 ± 0.8 kcal/mol

* * *

reactant: CC1CC=C=C(Cl)S1
product: C#CC(=S)Cl.C=CC
barrier: 42.6 ± 0.6 kcal/mol
reaction energy: +23.8 ± 0.6 kcal/mol

reactant: CC1CC=C=C(Cl)S1
product: C=CC#CCl.CC=S
barrier: 44.2 ± 0.6 kcal/mol
reaction energy: +28.1 ± 0.6 kcal/mol

reactant: CC1CC=C=C(Cl)S1
product: CC1CC=C=[C-][S+]1Cl
barrier: 62.5 ± 0.6 kcal/mol
reaction energy: +43.8 ± 0.6 kcal/mol

* * *

reactant: CCCC=C=S.C[C@H]1C=N[C@H]1Cl
product: CCC[C@H](C=S)[C@@H]1N=C(Cl)[C@H]1C
barrier: 36.3 ± 2.2 kcal/mol
reaction energy: -32.4 ± 0.8 kcal/mol

* * *

reactant: CN(C)OC1(C)CN1
product: [CH2-]/[NH+]=C(\C)ON(C)C
barrier: 46.4 ± 0.6 kcal/mol
reaction energy: +25.5 ± 0.6 kcal/mol

reactant: CN(C)OC1(C)CN1
product: C=NC.CC1(O)CN1
barrier: 60.5 ± 0.6 kcal/mol
reaction energy: -16.5 ± 0.6 kcal/mol

reactant: CN(C)OC1(C)CN1
product: C=C(CN)ON(C)C
barrier: 62.6 ± 0.6 kcal/mol
reaction energy: -9.1 ± 0.6 kcal/mol

reactant: CN(C)OC1(C)CN1
product: C/N=C(/C)ON(C)C
barrier: 64.3 ± 0.6 kcal/mol
reaction energy: -16.8 ± 0.6 kcal/mol

reactant: CN(C)OC1(C)CN1
product: CC(=N)CON(C)C
barrier: 66.4 ± 2.1 kcal/mol
reaction energy: -13.9 ± 0.6 kcal/mol

reactant: CN(C)OC1(C)CN1
product: C=C1CN1.CN(C)O
barrier: 81.1 ± 0.6 kcal/mol
reaction energy: +32.3 ± 0.6 kcal/mol

* * *

reactant: CC(C)P(C)CN
product: C=P(C)(N)C(C)C
barrier: 76.9 ± 0.5 kcal/mol
reaction energy: +7.3 ± 0.5 kcal/mol